Reactions found by calculation (electronic energies, gas phase; reactants and products apart)

reactant: COC1OC[NH:1]1.O1[C@H]2[C@@H]1[C:3]2=[CH2:2]
product: CO[C@H]1OC[N:1]1[C@@:3]1([CH3:2])[C@H]2O[C@H]21
bonds: broken N1-H4; formed N1-C3, H4-C2
barrier: 180 ± 3 kJ/mol
reaction energy: -135 ± 3 kJ/mol

reactant: COC1OC[NH:1]1.O1[C@H]2[C@@H]1[C:3]2=[CH2:2]
product: CO[C@H]1OC[N:1]1[CH2:2][C@@H:3]1[C@H]2O[C@H]21
bonds: broken N1-H4; formed N1-C2, H4-C3
barrier: 225 ± 4 kJ/mol
reaction energy: -117 ± 3 kJ/mol

reactant: O[C@@H]1C[Si@@H](F)NC[C@@:2]1([NH2:1])[Cl:3]
product: O[C@@H]1C[Si@@H](F)NC[C:2]1=[NH:1].[ClH:3]
bonds: broken N1-H4, C2-Cl3; formed Cl3-H4
barrier: 130 ± 3 kJ/mol
reaction energy: 78 ± 3 kJ/mol

reactant: N[C@@:1]1([Cl:2])CN[Si@H](F)C[C@H:3]1O
product: N[C:1]1=[C:3](O)C[SiH](F)NC1.[ClH:2]
bonds: broken C1-Cl2, C3-H4; formed Cl2-H4
barrier: 133 ± 3 kJ/mol
reaction energy: 74 ± 3 kJ/mol

reactant: N[C@@]1(Cl)CN[Si@H](F)[CH2:1][C@H:2]1[OH:3]
product: N[C@@]1(Cl)CN[Si@H](F)[CH:1]=[CH:2]1.[OH2:3]
bonds: broken C1-H4, C2-O3; formed O3-H4
barrier: 302 ± 3 kJ/mol
reaction energy: 82 ± 3 kJ/mol

reactant: N[C@@]1(Cl)CN[Si@H:1](F)[CH2:2][C@H]1[OH:3]
product: N[C@@]1(Cl)CN[Si@H:1](F)[O:3][C@@H]1[CH3:2]
bonds: broken Si1-C2, O3-H4; formed Si1-O3, C2-H4
barrier: 330 ± 3 kJ/mol
reaction energy: -93 ± 3 kJ/mol

reactant: N[C@@:1]1(Cl)CN[Si@H](F)C[C@H:2]1[OH:3]
product: N[C@@H:1](Cl)CN[Si@H](F)C[CH:2]=[O:3]
bonds: broken C1-C2, O3-H4; formed C1-H4
barrier: 409 ± 3 kJ/mol
reaction energy: 51 ± 3 kJ/mol

reactant: F[C:1]1=[CH:2]CN1.OC(S)C#C[SH:3]
product: O[C@@H](S)C#C[S:3][C@:1]1(F)NC[CH2:2]1
bonds: broken S3-H4; formed C1-S3, C2-H4
barrier: 17 ± 3 kJ/mol
reaction energy: -142 ± 3 kJ/mol

reactant: F[C:1]1=[CH:2]CN1.OC(S)C#C[SH:3]
product: O[C@@H](S)C#C[S:3][C@@:1]1(F)NC[CH2:2]1
bonds: broken S3-H4; formed C1-S3, C2-H4
barrier: 19 ± 3 kJ/mol
reaction energy: -139 ± 3 kJ/mol

reactant: C[CH:1]1C=N[O:2]1
product: C/[CH:1]=C/N=[O:2]
bonds: broken C1-O2
barrier: 143 ± 2 kJ/mol
reaction energy: -1 ± 1 kJ/mol

reactant: C[CH:1]1[CH:2]=[N:3][O:4]1
product: C[CH:1]=[O:4].[CH:2]#[N:3]
bonds: broken C1-C2, N3-O4
barrier: 159 ± 9 kJ/mol
reaction energy: -155 ± 1 kJ/mol

reactant: C[CH:1]1C=N[O:2]1
product: C/[CH:1]=C\N=[O:2]
bonds: broken C1-O2
barrier: 168 ± 2 kJ/mol
reaction energy: 4 ± 1 kJ/mol